Computed reactions, easiest found (electronic energies, gas phase; products apart, ions in contact; closed-shell steps only; machine-learned potential)

reaction, barrier, reaction energy (eV)
CCC(O)CCC#CO>>CCC(O)CCC=C=O  2.72 ± 0.02  -1.23 ± 0.02
CCC(O)CCC#CO>>CCC1CCC=C(O)O1  3.12 ± 0.02  -1.87 ± 0.02
CCC(O)CCC#CO>>CC.O=CCCC#CO  3.92 ± 0.02  0.64 ± 0.02
CCC(O)CCC#CO>>CCC#CO.CCC=O  3.95 ± 0.02  0.61 ± 0.02
COCOC(=[OH+])COC(C)=O>>C=O.COC(=[OH+])COC(C)=O  2.64 ± 0.02  0.58 ± 0.02
CCC(C)O/N=C/N=O>>CCC(C)ON=C=NO  2.59 ± 0.03  0.22 ± 0.03
CCC(C)O/N=C/N=O>>C=CCC.O=NCN=O  2.80 ± 0.03  1.78 ± 0.03
CCC(C)O/N=C/N=O>>CCC1(C)ON1/C=N\O  2.87 ± 0.03  -0.28 ± 0.03
CC1(C)CC(C)(N)C1(N)N>>CC(C)CC(C)(N)C(=N)N  2.83 ± 0.03  -0.53 ± 0.03
CC1(C)CC(C)(N)C1(N)N>>C=C1CC(C)(C)C1(N)N.N  3.16 ± 0.03  0.86 ± 0.03
CC1(C)CC(C)(N)C1(N)N>>CC(=N)C(N)(N)C(C)(C)C  3.83 ± 0.03  -0.17 ± 0.03
CO[Si]1(O)CC1>>CC[Si](=O)OC  1.94 ± 0.02  -0.47 ± 0.02
CO[Si]1(O)CC1>>C[OH+][Si]1([O-])CC1  2.17 ± 0.02  1.99 ± 0.02
CO[Si]1(O)CC1>>CC[Si]1(O)CO1  2.95 ± 0.02  -0.18 ± 0.02
CO[Si]1(O)CC1>>C=O.O[SiH]1CC1  3.24 ± 0.03  2.16 ± 0.02
C=CC(N)(CC)NCN>>C/C=C(\N)CC.N=CN  2.19 ± 0.03  -0.10 ± 0.03
C=CC(N)(CC)NCN>>C=CC(=N)CC.NCN  2.37 ± 0.03  0.43 ± 0.03
C=CC(N)(CC)NCN>>CC[C@@]1(N)NCN[C@@H]1C  2.37 ± 0.03  -0.66 ± 0.03
C=CC(N)(CC)NCN>>C=C/C(CC)=N\CN.N  2.41 ± 0.03  0.36 ± 0.03
C=CC(N)(CC)NCN>>C=CC(N)(CC)N=C.N  2.44 ± 0.03  0.51 ± 0.03
C=CC(N)(CC)NCN>>C=C/C(CC)=N/CN.N  2.59 ± 0.03  0.31 ± 0.03
C=CC(N)(CC)NCN>>C=C=C(CC)NCN.N  3.12 ± 0.03  1.04 ± 0.03
CC(=N)C1(C)CN(CN)N1C>>C=NN(CN)C/C(C)=C(/C)N  1.99 ± 0.03  -0.33 ± 0.03
CC(=N)C1(C)CN(CN)N1C>>C=N.CC(=N)C1(C)CNN1C  2.42 ± 0.03  0.99 ± 0.03
C1=CCCCCC1>>C=CCCCC=C  2.96 ± 0.01  0.81 ± 0.01
C1=CCCCCC1>>CC1C=CCCC1  5.98 ± 0.03  -0.23 ± 0.01